Calculated reactions, lowest barriers found (electronic energies, gas phase; reactants and products apart)

product, reaction energy, barrier (kcal/mol)

From C=C=C1NNS1.N#COCS
C=C1N=C1SN.N#COCS	-24.9 ± 0.8	36.8 ± 2.1

From C[C@H]1C=C2C(=O)O[C@@H]21
C/C=C/C1=COC1=O	-27.9 ± 0.3	23.9 ± 0.3  (ring opening)
C[C@H]1[C@H]2[C@@H]1[C@@]21OC1=O	+4.3 ± 0.3	25.8 ± 0.5
CC(C=O)C=C=C=O	-19.1 ± 0.3	33.2 ± 0.3